Reactions found by calculation (electronic energies, gas phase; products apart)

reactant: CC(=O)C/C=C/C(O)S([CH3:1])=[O:2]
product: CC(=O)C/C=C/C(O)[S+]([CH2-:1])[OH:2]
bonds: broken C1–H3; formed O2–H3
reaction energy: 30 ± 1 kcal/mol
barrier: 53 ± 1 kcal/mol

reactant: CS(=O)C(O)/[CH:1]=C/[CH2:2][C:3](C)=[O:4]
product: CS(=O)C(O)[CH:1]1C=[CH:2][CH:3](C)[O:4]1
bonds: broken C2–H5; formed C1–O4, C3–H5
reaction energy: 2 ± 1 kcal/mol
barrier: 71 ± 2 kcal/mol

reactant: CS(=O)C(O)/[CH:1]=C/[CH2:2][C:3](=O)[CH3:4]
product: CS(=O)C(O)[CH2:1]C=[CH2:2].O=[C:3]=[CH2:4]
bonds: broken C2–C3, C4–H5; formed C1–H5
reaction energy: 28 ± 1 kcal/mol
barrier: 73 ± 1 kcal/mol

reactant: CC(=O)C/C=[CH:1]/C(S(C)=[O:3])[OH:2]
product: CC(=O)C/C=[C-:1]/C([S+](C)[OH:3])[OH:2]
bonds: broken C1–H4, O2–H5; formed O2–H4, O3–H5
reaction energy: 65 ± 1 kcal/mol
barrier: 76 ± 1 kcal/mol